Isomers, calculated energies in kJ/mol (gas phase, no zero-point energy; best shapes found)

isomer,energy
CC(=O)OCCOC(C)=O,0
CC(=O)OC1(C)OCCO1,51 ± 2
C=C(O)OC1(C)OCCO1,151 ± 2

isomer,energy
C[C@@H]1OBO[C@@](C)(Cl)C1=O,0
C[C@@H]1OBO[C@](C)(Cl)C1=O,1 ± 3
CC1=C(O)C(C)(Cl)OBO1,20 ± 3
C=C=C(O)C(C)(Cl)OBO,157 ± 3

isomer,energy
CC(=O)OCCC(F)(F)F,0
CC1(C(F)(F)F)OCCO1,90 ± 3
CC(OCC=O)C(F)(F)F,125 ± 3
C=COC(C)(O)C(F)(F)F,129 ± 3
C=C(OCCO)C(F)(F)F,158 ± 3

isomer,energy
CC1CCC(=O)/C(=C/Br)S1,0
CC1C=CC(O)=C(CBr)S1,21 ± 3
CC1CC=C(O)/C(=C/Br)S1,29 ± 3
C/C=C/C=C(/O)C(=S)CBr,82 ± 3
CC1CC=C([O-])C(CBr)=[S+]1,148 ± 9
C=CS/C(=C\Br)C(O)C=C,172 ± 3

isomer,energy
CC[CH+]/C=C/CO,0
C[C@@H]1C[C@H]1[CH+]CO,13 ± 1
[CH2+][C@@H]1[C@@H](C)[C@H]1CO,47 ± 1
C[C@]12C[C@@H]1[C@@H]2C[OH2+],140 ± 1

isomer,energy
CC([O-])N(C)C,0
[CH2-]C(O)N(C)C,116 ± 2
C[C-](O)N(C)C,143 ± 2